Calculated start, saddle point and product (gas phase, no zero-point energy; machine-learned potential, ±0.6 kcal/mol)

CC(C)(/C=C/N)C(=N)O → CC(C)(/C=C/N)C(N)=O ([1,3] hydrogen shift)

Reactant (Å):
C 1.173 -0.792 1.311
C 0.506 -0.077 0.125
C 0.884 1.397 0.163
C -0.988 -0.297 0.194
C -1.908 0.668 0.268
N -3.278 0.458 0.448
C 1.011 -0.720 -1.156
N 1.615 -0.203 -2.144
O 0.747 -2.048 -1.182
H 2.260 -0.718 1.244
H 0.846 -0.326 2.240
H 0.901 -1.844 1.334
H 0.445 1.955 -0.664
H 0.536 1.841 1.095
H 1.967 1.511 0.122
H -1.306 -1.334 0.201
H -1.629 1.712 0.260
H -3.582 -0.479 0.233
H -3.860 1.140 -0.006
H 1.754 0.791 -2.011
H 1.094 -2.363 -2.026

Transition state (Å), 33.5 kcal/mol above it:
C 1.142 -0.803 1.373
C 0.475 -0.109 0.175
C 0.879 1.359 0.141
C -1.020 -0.316 0.246
C -1.930 0.659 0.318
N -3.299 0.462 0.503
C 0.949 -0.815 -1.068
N 1.572 -0.355 -2.119
O 0.780 -2.081 -1.255
H 2.228 -0.733 1.305
H 0.814 -0.321 2.293
H 0.866 -1.854 1.404
H 0.438 1.881 -0.709
H 0.555 1.856 1.054
H 1.963 1.449 0.079
H -1.340 -1.352 0.254
H -1.639 1.700 0.305
H -3.612 -0.472 0.291
H -3.877 1.149 0.050
H 1.837 0.607 -2.261
H 1.407 -1.642 -2.331

Product (Å), at -10.8 kcal/mol:
C 1.115 -0.797 1.411
C 0.463 -0.174 0.168
C 0.894 1.283 0.056
C -1.035 -0.334 0.262
C -1.922 0.662 0.339
N -3.294 0.496 0.549
C 0.898 -1.036 -1.030
N 1.535 -0.412 -2.053
O 0.677 -2.233 -1.053
H 2.203 -0.733 1.349
H 0.783 -0.264 2.301
H 0.837 -1.844 1.497
H 0.444 1.782 -0.803
H 0.590 1.827 0.950
H 1.979 1.358 -0.014
H -1.379 -1.362 0.288
H -1.610 1.697 0.312
H -3.624 -0.436 0.353
H -3.863 1.181 0.078
H 1.707 0.573 -2.062
H 1.794 -0.967 -2.847

Changing bonds at start, saddle and product (Å; atoms numbered as listed): O9–H21 0.96, 1.32, 2.46; N8–H21 2.22, 1.31, 1.00


CSC(C)(C)C(N)=S → CSC(C)(C)C(=N)S ([1,3] hydrogen shift)

Reactant (Å):
C 0.500 1.775 1.639
S 0.441 1.565 -0.148
C 0.158 -0.249 -0.317
C -0.949 -0.731 0.627
C 1.453 -0.992 -0.024
C -0.341 -0.500 -1.746
N -1.187 0.423 -2.223
S 0.031 -1.863 -2.591
H 0.794 2.809 1.801
H 1.250 1.127 2.087
H -0.469 1.605 2.099
H -1.862 -0.151 0.502
H -0.623 -0.660 1.663
H -1.163 -1.777 0.408
H 1.293 -2.067 -0.079
H 1.797 -0.740 0.979
H 2.225 -0.721 -0.740
H -1.573 0.284 -3.140
H -1.333 1.288 -1.730

Transition state (Å), 38.5 kcal/mol above it:
C 0.499 1.757 1.759
S 0.310 1.640 -0.028
C 0.095 -0.166 -0.265
C -0.978 -0.738 0.666
C 1.419 -0.898 -0.066
C -0.403 -0.345 -1.679
N -1.057 0.519 -2.396
S -0.278 -1.792 -2.605
H 0.749 2.796 1.956
H 1.316 1.131 2.113
H -0.421 1.510 2.281
H -1.911 -0.185 0.576
H -0.638 -0.697 1.701
H -1.157 -1.781 0.408
H 1.277 -1.968 -0.216
H 1.784 -0.737 0.948
H 2.169 -0.542 -0.769
H -1.079 -0.524 -3.295
H -1.251 1.444 -2.018

Product (Å), at +12.3 kcal/mol:
C 0.550 1.710 1.825
S 0.344 1.698 0.038
C 0.065 -0.085 -0.292
C -1.005 -0.668 0.636
C 1.377 -0.851 -0.131
C -0.475 -0.164 -1.723
N -1.141 0.721 -2.342
S -0.193 -1.727 -2.515
H 0.825 2.733 2.075
H 1.355 1.049 2.141
H -0.371 1.458 2.342
H -1.922 -0.085 0.582
H -0.652 -0.686 1.665
H -1.222 -1.694 0.337
H 1.220 -1.921 -0.277
H 1.762 -0.713 0.878
H 2.125 -0.501 -0.838
H -0.952 -1.403 -3.568
H -1.244 1.554 -1.763

Bond lengths, start to saddle to product (Å; atoms in order): N7–H18 1.00, 1.38, 2.46; S8–H18 2.74, 1.65, 1.34